Calculated reactions (gas phase, electronic energies; relative to separate molecules; closed-shell steps only)

CB1C[CH2:3]CO1.N=C[C:2](Cl)=[CH2:1] → CB1C[C@@H:3]([C@@:2](Cl)(C=N)[CH3:1])CO1 (addition): broken C3–H4; formed C1–H4, C2–C3; barrier 93.1 ± 0.8 kcal/mol


CC1=N[C:4](=[CH2:3])C1=O.N[C][C:1]1=C[PH:2]1 → CC1=N[C@@:4]([C@@:1]2([C]N)C=[P:2]2)([CH3:3])C1=O (addition): broken P2–H5; formed C1–C4, H5–C3; barrier 17.0 ± 0.8 kcal/mol

C=C1N=[C:3](C)[C:2]1=O.N[C]C1=C[PH:1]1 → C=C(/N=[C:3](/C)[P:1]1C=C1[C]N)[CH:2]=O (two become one): broken P1–H4, C2–C3; formed P1–C3, H4–C2; barrier 42.6 ± 2.2 kcal/mol


C1=C[C:1]#[PH]C1.COC#C[NH:2]C → COC#C[N:2](C)[CH:1]1C=CCP1 (addition): broken N2–H3; formed C1–N2, C1–H3; barrier 1.8 ± 2.1 kcal/mol


C[CH:2](/C(=C\[OH:3])NC1=CC1)[CH3:1] → C/[CH:2]=C(\C=[O:3])NC1=CC1.[CH4:1] (loss of methane): broken C1–C2, O3–H4; formed C1–H4; barrier 68.8 ± 0.7 kcal/mol

CC(C)/[C:1](=[CH:2]\O)[NH:3]C1=[CH:4]C1 → CC(C)[C@H:1]1[C@@H:2](O)[C@H:4]2CC2=[N:3]1 (rearrangement): broken N3–H5; formed C1–H5, C2–C4; barrier 69.4 ± 0.7 kcal/mol

CC(C)/C(=C\O)[NH:1][C:2]1=C[CH2:3]1 → CC(C)/C(=C\O)[N:1]=[C:2]=C[CH3:3] (rearrangement): broken N1–H4, C2–C3; formed C3–H4; barrier 72.5 ± 0.8 kcal/mol


CC1[BH:1][S:2][C:3]1(Cl)[Cl:4] → CC([BH:1][Cl:4])[C:3](Cl)=[S:2] (rearrangement): broken B1–S2, C3–Cl4; formed B1–Cl4; barrier 26.6 ± 0.5 kcal/mol

C[CH:1]1[BH:2][S:3][C:4]1(Cl)Cl → C[CH:1]=[C:4](Cl)Cl.[BH:2]=[S:3] (retro-[2+2] cycloaddition): broken C1–B2, S3–C4; barrier 42.7 ± 0.5 kcal/mol

C[CH:1]1BS[C:2]1(Cl)[Cl:3] → C[C:1]1=[C:2](Cl)SB1.[ClH:3] (loss of hydrogen chloride): broken C1–H4, C2–Cl3; formed Cl3–H4; barrier 48.6 ± 0.5 kcal/mol


CCC(OC)/C(C(F)=[CH2:1])=[CH:2]/C → CC[C@H](OC)C1=C(F)[CH2:1][C@@H:2]1C (ring closure (ring of 4)): formed C1–C2; barrier 45.4 ± 0.8 kcal/mol

C/C=C(/C(CC)O[CH3:3])[C:2](F)=[CH2:1] → C/C=C1/[C@H](CC)O[CH2:3][C@:2]1(F)[CH3:1] (rearrangement): broken C3–H4; formed C1–H4, C2–C3; barrier 66.3 ± 2.2 kcal/mol

C=[C:1](/C(=C\[CH3:3])C(CC)OC)[F:2] → C=[C:1]=C(C=[CH2:3])C(CC)OC.[FH:2] (loss of hydrogen fluoride): broken C1–F2, C3–H4; formed F2–H4; barrier 69.6 ± 0.8 kcal/mol